Calculated start, saddle point and product (electronic energies, gas phase; from a machine-learned potential, ±0.6 kcal/mol)

CCC(=S)/C=N/SC → C/C=C(S)\C=N\SC ([1,3] hydrogen shift)

17
reactant, positions in Å
C -1.55 -0.78 -1.50
C -1.63 0.59 -0.82
C -1.71 0.44 0.67
S -3.12 0.43 1.49
C -0.47 0.22 1.41
N 0.65 0.21 0.79
S 2.04 -0.07 1.68
C 3.23 0.04 0.34
H -0.66 -1.32 -1.17
H -1.50 -0.67 -2.58
H -2.43 -1.38 -1.26
H -2.51 1.12 -1.16
H -0.74 1.16 -1.08
H -0.57 0.06 2.49
H 4.21 -0.15 0.78
H 3.21 1.04 -0.09
H 3.02 -0.71 -0.41

17
transition state, 60.7 kcal/mol above the reactant
C -0.76 0.37 -1.81
C -1.62 1.05 -0.78
C -1.59 0.79 0.61
S -3.12 1.14 1.30
C -0.54 0.18 1.40
N 0.53 -0.26 0.83
S 1.70 -0.95 1.81
C 2.86 -1.41 0.53
H 0.26 0.77 -1.81
H -1.18 0.53 -2.80
H -0.69 -0.70 -1.64
H -3.05 1.06 -0.38
H -1.89 2.07 -1.01
H -0.72 0.10 2.47
H 3.72 -1.85 1.04
H 3.19 -0.52 -0.02
H 2.42 -2.13 -0.15

17
product, +8.2 kcal/mol relative to the reactant
C -0.51 0.40 -1.86
C -1.59 0.90 -0.95
C -1.63 0.75 0.39
S -2.96 1.35 1.39
C -0.61 0.09 1.21
N 0.50 -0.32 0.73
S 1.58 -1.06 1.80
C 2.89 -1.41 0.63
H 0.43 0.93 -1.70
H -0.81 0.54 -2.90
H -0.30 -0.66 -1.69
H -3.72 1.79 0.39
H -2.41 1.43 -1.41
H -0.86 -0.03 2.27
H 3.68 -1.89 1.20
H 3.26 -0.48 0.21
H 2.53 -2.07 -0.15

Changing bonds at start, saddle and product (Å; atoms numbered as listed): C2–H12 1.09, 1.49, 2.67; S4–H12 2.81, 1.69, 1.34